[1,6] hydrogen shift, calculated (gas phase, electronic energies; closed-shell steps only)

(barrier, reaction energy; eV)
CC1=C=NC(=O)N1>>C=C1[C]N=C(O)N1  3.05 ± 0.09  -0.14 ± 0.09
C#C/C(C)=C(\N)C(N)=O>>C=C=C(C)C(=[NH2+])C(=N)[O-]  2.76 ± 0.03  1.08 ± 0.03
NC(=O)/C=C/NO>>N/C(O)=C\C=[NH+]/[O-]  2.21 ± 0.02  0.59 ± 0.02
C#C/C=C(\ON)SC>>C=C=C/C(O[NH-])=[S+]/C  2.08 ± 0.02  1.04 ± 0.02
CCCC#CN(P)C#CO>>CCC=C=C=[N+](P)/[C-]=C/O  2.29 ± 0.03  0.91 ± 0.03